Computed reactions and their energies (gas phase, no zero-point energy; from a machine-learned potential, ±0.03 eV)

# C=C=C(Cl)[C@@H]1C[C@@H](C)S1
- C=C/C(Cl)=C\CC(C)=S: energy change -0.70 eV